Calculated reactions and barriers (gas phase, no zero-point energy; products apart, ions in contact; closed-shell steps only; from a machine-learned potential)

reactant: Br[C:2](N1C[CH2:4]C=[CH:3]1)=[S:1]
product: Br[C@@H:2]1N2C[CH:4]=C[C@H:3]2[S:1]1
bonds: broken C4-H5; formed S1-C3, C2-H5
barrier: 301 ± 2 kJ/mol
reaction energy: 85 ± 2 kJ/mol

reactant: S=C(Br)[N:1]1C=[CH:2]C[CH2:3]1
product: S=C(Br)/[N:1]=C/[CH:2]1C[CH2:3]1
bonds: broken N1-C3; formed C2-C3
barrier: 306 ± 2 kJ/mol
reaction energy: 105 ± 2 kJ/mol

reactant: BrC(=[S:1])[N:2]1C=C[CH2:3][CH2:4]1
product: Br/C([SH:1])=[N:2]/C=C\[CH:3]=[CH2:4]
bonds: broken N2-C4, C3-H5; formed S1-H5
barrier: 308 ± 2 kJ/mol
reaction energy: 89 ± 2 kJ/mol

reactant: S=C(Br)[N:1]1C=C[CH2:2][CH2:3]1
product: S=C(Br)/[N:1]=C/C=[CH:2]\[CH3:3]
bonds: broken N1-C3, C2-H4; formed C3-H4
barrier: 336 ± 2 kJ/mol
reaction energy: 71 ± 2 kJ/mol

* * *

reactant: [O-]/C=C\[c:1]1ccc[o:2]1
product: O=CC=[C:1]=C/C=C\[O-:2]
bonds: broken C1-O2
barrier: 132 ± 1 kJ/mol
reaction energy: 89 ± 1 kJ/mol

reactant: C(=C/[c:2]1ccc[o:3]1)/[O-:1]
product: C1=C/[C:2](=C\C=C/[O-:3])[O:1]1
bonds: broken C2-O3; formed O1-C2
barrier: 258 ± 1 kJ/mol
reaction energy: 180 ± 1 kJ/mol

reactant: C(/c1ccco1)=[CH:1]/[O-:2]
product: C(/c1ccco1)=[C-:1]/[OH:2]
bonds: broken C1-H3; formed O2-H3
barrier: 308 ± 2 kJ/mol
reaction energy: 183 ± 1 kJ/mol

reactant: C(=C/[O-:1])/c1cc[cH:2]o1
product: C1=C[O:1][CH:2]2C=C[C-]1O2
bonds: formed O1-C2
barrier: 310 ± 2 kJ/mol
reaction energy: 282 ± 2 kJ/mol

reactant: C(=C/[O-:1])/c1oc[cH:3][cH:2]1
product: C(Oc1cc[o:1][cH:2]1)=[CH-:3]
bonds: broken C2-C3; formed O1-C2
barrier: 368 ± 1 kJ/mol
reaction energy: 279 ± 2 kJ/mol

reactant: C(=C/[O-:1])/c1c[cH:2]co1
product: C(=C/[OH:1])/c1c[c-:2]co1
bonds: broken C2-H3; formed O1-H3
barrier: 387 ± 2 kJ/mol
reaction energy: 175 ± 1 kJ/mol

* * *

reactant: CC[C@@H](C)[C@H:1]1[CH2:2][CH2:3][N:4]1C
product: CCC(C)/[CH:1]=[N:4]/C.[CH2:2]=[CH2:3]
bonds: broken C1-C2, C3-N4
barrier: 282 ± 9 kJ/mol
reaction energy: 56 ± 3 kJ/mol

reactant: CC[C@@H:1](C)[C@H:2]1CC[N:3]1C
product: CC/[C:1](C)=[CH:2]\CC[NH:3]C
bonds: broken C1-H4, C2-N3; formed N3-H4
barrier: 314 ± 3 kJ/mol
reaction energy: -18 ± 3 kJ/mol

* * *

reactant: OC/C=N/[C:2](=C=C[OH:1])[Cl:3]
product: OC/C=N/[C:2]#CC=[O:1].[ClH:3]
bonds: broken O1-H4, C2-Cl3; formed Cl3-H4
barrier: 118 ± 3 kJ/mol
reaction energy: 57 ± 3 kJ/mol

reactant: OC/C=N/C(Cl)=[C:2]=C[OH:1]
product: OC/C=N/C(Cl)=[CH:2]\C=[O:1]
bonds: broken O1-H3; formed C2-H3
barrier: 189 ± 3 kJ/mol
reaction energy: -100 ± 3 kJ/mol

reactant: OC/[CH:4]=[N:3]/C(Cl)=[C:2]=C[OH:1]
product: OC[CH2:4][N:3]1C(Cl)=[C:2]1C=[O:1]
bonds: broken O1-H5; formed C2-N3, C4-H5
barrier: 256 ± 3 kJ/mol
reaction energy: 151 ± 3 kJ/mol

* * *

reactant: CN1C[C@@H]2CC[C@@H:1]([Br:2])N[C@@H]21
product: CN1C[C@@H]2CC[CH:1]=[NH+][C@@H]21.[Br-:2]
bonds: broken C1-Br2
barrier: 52 ± 3 kJ/mol
reaction energy: 12 ± 3 kJ/mol

reactant: C[N:1]1C[C@@H]2CC[C@@H:2]([Br:3])[NH:4][C@@H]21
product: C[NH+:1]1CC2CC[CH:2]=[N:4]C21.[Br-:3]
bonds: broken C2-Br3, N4-H5; formed N1-H5
barrier: 188 ± 3 kJ/mol
reaction energy: 38 ± 3 kJ/mol

reactant: C[N:1]1[CH2:2][C@@H:3]2CC[C@@H](Br)N[C@H:4]12
product: BrC1CC[CH:3]=[CH:4]N1.C[N:1]=[CH2:2]
bonds: broken N1-C4, C2-C3
barrier: 262 ± 9 kJ/mol
reaction energy: 61 ± 3 kJ/mol

reactant: CN1C[C@@H]2C[CH2:1][C@@H](Br)[NH:2][C@@H]21
product: CN1C[C@@H]2C[CH-:1][C@@H](Br)[NH2+:2][C@@H]21
bonds: broken C1-H3; formed N2-H3
barrier: 324 ± 3 kJ/mol
reaction energy: 306 ± 3 kJ/mol

reactant: C[N:1]1[CH2:2][C@@H]2CC[C@@H](Br)N[C@@H:3]21
product: C/[N:1]=[C:3]1\N[C@H](Br)CC[C@H]1[CH3:2]
bonds: broken N1-C2, C3-H4; formed C2-H4
barrier: 377 ± 9 kJ/mol
reaction energy: -87 ± 3 kJ/mol

* * *

reactant: C[C:1]1(S)[CH2:2]C=C[NH:3][O:4]1
product: C(C=[NH:3])=[CH2:2].C[C:1](S)=[O:4]
bonds: broken C1-C2, N3-O4
barrier: 118 ± 3 kJ/mol
reaction energy: -78 ± 3 kJ/mol

reactant: C[C:1]1([SH:2])CC=CN[O:3]1
product: C[C:1](C/C=C\N[OH:3])=[S:2]
bonds: broken C1-O3, S2-H4; formed O3-H4
barrier: 198 ± 2 kJ/mol
reaction energy: 51 ± 2 kJ/mol

* * *

reactant: CC(C)/[CH:4]=C/[CH:3](C)[O:2][CH3:1]
product: CC(C)[CH2:4]/C=[CH:3]/C.[CH2:1]=[O:2]
bonds: broken C1-H5, O2-C3; formed C4-H5
barrier: 200 ± 2 kJ/mol
reaction energy: 48 ± 2 kJ/mol

reactant: CC(C)/[CH:4]=C/[CH:3](C)[O:2][CH3:1]
product: CC(C)[CH2:4]/C=[CH:3]\C.[CH2:1]=[O:2]
bonds: broken C1-H5, O2-C3; formed C4-H5
barrier: 210 ± 2 kJ/mol
reaction energy: 51 ± 2 kJ/mol

reactant: CC(C)/C=[CH:3]/[CH:2](C)[O:1]C
product: CC(C)C=[C:3]=[CH:2]C.C[OH:1]
bonds: broken O1-C2, C3-H4; formed O1-H4
barrier: 333 ± 2 kJ/mol
reaction energy: 120 ± 2 kJ/mol

reactant: C[O:1][CH:2](C)/C=C/[CH:3](C)C
product: C/[CH:2]=C/C=[C:3](C)C.C[OH:1]
bonds: broken O1-C2, C3-H4; formed O1-H4
barrier: 344 ± 2 kJ/mol
reaction energy: 50 ± 2 kJ/mol

reactant: CC(C)/[CH:5]=[CH:4]/[CH:3](C)[O:2][CH3:1]
product: CC(C)[CH:5]([CH3:1])[CH2:4][C:3](C)=[O:2]
bonds: broken C1-O2, C3-H6; formed C1-C5, C4-H6
barrier: 367 ± 2 kJ/mol
reaction energy: -102 ± 2 kJ/mol

* * *

reactant: C=C1C(C)(C)[C@@H:3](O)[C@@H:1]1[Cl:2]
product: C=C1C(C)(C)[C:3](O)=[CH:1]1.[ClH:2]
bonds: broken C1-Cl2, C3-H4; formed Cl2-H4
barrier: 256 ± 3 kJ/mol
reaction energy: 65 ± 3 kJ/mol

reactant: C=C1[C@H](Cl)[C@@H:1]([OH:2])[C:3]1(C)C
product: C=C(C(Cl)[CH:1]=[O:2])[CH:3](C)C
bonds: broken C1-C3, O2-H4; formed C3-H4
barrier: 326 ± 3 kJ/mol
reaction energy: -33 ± 3 kJ/mol

reactant: C=C1C(C)(C)[C@H:2]([OH:3])[C@H:1]1Cl
product: C=C(C(C)(C)[CH:2]=[O:3])[CH2:1]Cl
bonds: broken C1-C2, O3-H4; formed C1-H4
barrier: 328 ± 3 kJ/mol
reaction energy: -36 ± 3 kJ/mol